Loss of carbon dioxide, calculated (gas phase, no zero-point energy; products apart; closed-shell steps only; from a machine-learned potential, ±0.6 kcal/mol)

barrier, reaction energy in kcal/mol
- CN(C)/C=C/CC(=O)O → C/C=C/N(C)C.O=C=O: 74.9, -5.0
- CN(C)/C=C/CC(=O)O → C=CCN(C)C.O=C=O: 50.5, 1.0
- CN(/C=C/CC(=O)O)C[SiH3] → C/C=C/N(C)C[SiH3].O=C=O: 75.0, -4.9
- C=CN(C)CC(=O)O → C=CN(C)C.O=C=O: 77.6, -5.6
- CN(/C=C/C(=O)O)CS → C=CN(C)CS.O=C=O: 60.0, 1.7
- CN(/C=C/C(=O)O)C[SiH3] → C=CN(C)C[SiH3].O=C=O: 56.6, 3.1